Calculated reactions (gas phase, electronic energies)

Start: CCNC1=COC1/N=C/O
* CCN/C(C=O)=C\N=C\O, barrier 22.5 ± 0.7 kcal/mol  (ring opening)
* C=C.NC1=COC1/N=C/O, barrier 78.0 ± 0.7 kcal/mol  (loss of ethylene)
* CCN=C=COC/N=C/O, barrier 94.1 ± 0.7 kcal/mol


Start: C=CNC(O)(C=C)/C(C)=C/C
* C=CC(=O)/C(C)=C/C.CC=N, barrier 37.2 ± 0.8 kcal/mol
* C=CC(=O)/C(C)=C/C.C=CN, barrier 41.6 ± 0.8 kcal/mol
* C=CN[C@@]1(O)CC[C@@H](C)C1=C, barrier 67.6 ± 2.1 kcal/mol